Calculated reactions, lowest barriers found (electronic energies, gas phase; products apart; machine-learned potential, ±0.8 kcal/mol)

From CC1=CC(Cl)(/C=C\O)OCC1
* CC1=C/C(=C/C=O)OCC1.Cl, barrier 8.9 kcal/mol, ΔE = 5.4 kcal/mol  (loss of hydrogen chloride)
* CC1=CCOC(/C=C\O)=C1.Cl, barrier 30.5 kcal/mol, ΔE = 13.7 kcal/mol  (loss of hydrogen chloride)
* C/C(=C/C(Cl)=C/C=O)CCO, barrier 42.6 kcal/mol, ΔE = 12.3 kcal/mol
* C[C@@H]1CCO[C@]2(Cl)[C@H]1[C@@H]2C=O, barrier 44.2 kcal/mol, ΔE = 12.4 kcal/mol
* CC1=CCO[C@]2(Cl)[C@H](CO)[C@H]12, barrier 61.6 kcal/mol, ΔE = 18.0 kcal/mol
* CC1=CC(Cl)(CC=O)OCC1, barrier 68.5 kcal/mol, ΔE = -5.5 kcal/mol  ([1,3] hydrogen shift)